Computed reactions, easiest found (electronic energies, gas phase; products apart; machine-learned potential, ±0.7 kcal/mol)

reaction, reaction energy, barrier (kcal/mol)
C=NC(O)/C=C(\F)COC>>C#N.COCC(F)/C=C\O  1.1  46.7
C=NC(O)/C=C(\F)COC>>C=NC(O)CC(=C)F.C=O  4.6  51.6
C=NC(O)/C=C(\F)COC>>C=NC(O)C=C=COC.F  22.8  68.5
C=NC(O)/C=C(\F)COC>>COCC1(F)CN=C(O)C1  -37.3  71.7
C=NC(O)/C=C(\F)COC>>C=C(F)COC.C=NC=O  10.3  82.9
C=NC(O)/C=C(\F)COC>>COC[C@@]1(F)C=N[C@H](O)C1  -25.2  91.3